Loss of hydrogen, calculated (electronic energies, gas phase; products apart; closed-shell steps only; machine-learned potential, ±1.9 kJ/mol)

barrier, reaction energy in kJ/mol
- CC(CPN)SO → CC1CP(N)OS1.[H][H]: 241, -12
- CC(N)([SiH3])CN → CC1(N)CN[SiH2]1.[H][H]: 259, +73
- CSC(=N)O[SiH3] → N=C1O[SiH2]CS1.[H][H]: 311, +48
- C[SiH2]OC(O)SC → C[SiH2]OC(=O)SC.[H][H]: 336, +16
- C[SiH](C)CO → C[Si](C)=CO.[H][H]: 365, +237
- CC(C)(F)C#CCO → CC(C)(F)C#CC=O.[H][H]: 406, +109